Isomers, calculated energies in kcal/mol (gas phase, no zero-point energy; best shapes found; machine-learned potential)

CC(=N)/C=C(/CNN)C(C)=S  0.0
CC(=S)C(=C=C(C)N)CNN  9.6 ± 0.8
C/C(N)=C/C(C[NH+]=N)=C(/C)[S-]  19.1 ± 2.1
C/C(S)=C(\CNN)C1=C(N)C1  29.4 ± 0.8

---

CC(O)C=C=NC(C)(C)C  0.0
CC1C=C(NC(C)(C)C)O1  4.7 ± 0.7
CC(O)C#CNC(C)(C)C  13.8 ± 0.7